Isomers by computed energy, eV (gas phase, no zero-point energy; best shapes found; ±0.03 eV)

isomer,energy
CCN(N)C(=O)OP,0.00
CCN(N)C1(O)OP1,1.54
CCN1NC1(O)OP,1.62

isomer,energy
C=CC1=[NH+]C[BH-]1SC,0.00
C=C/C(=[BH-]/SC)[NH+]=C,0.00
C=CC1=NC[BH-]1[SH+]C,0.94
C=[S+][BH-]1CN/C1=C/C,1.18
C=C=C1NC[BH-]1[SH+]C,1.63

isomer,energy
CC/C=C1\CO/C(=C/N)S1,0.00
CC/C=C(\CO)SC#CN,1.17
CCCC1(SC#CN)CO1,1.61
CC/C=C1\COC(N)[C]S1,1.78
CC/C=C(\CO)S[C]C=N,2.05
CC[C@H]1C(N)=C2S[C@@]21CO,2.21

isomer,energy
C=C/C(C#CCl)=C/CC,0.00
CCC1C=CC1=C=CCl,0.29
CCC1CC=C1C#CCl,0.41
CCC1CC=C=C=C1Cl,1.23
CC[C@]12C[C@H]1C2=C=CCl,1.25

isomer,energy
C=C1B/C(=C/C)[SiH]1C,0.00
C=C(BC#CC)[SiH2]C,0.29
C[SiH2]C12BC1=C(C)C2,1.97